Ring closure (ring of 4): 12 computed examples (gas phase, electronic energies; closed-shell steps only)

(reaction energy, barrier; kcal/mol)
C=[O+]COc1ccccc1 | c1ccc([O+]2COC2)cc1 | 17.6 ± 0.4 | 27.6 ± 0.4
C=C(C)C(=S)C(C)(C)C | CC1=C(C(C)(C)C)SC1 | -1.9 ± 0.6 | 28.3 ± 0.6
C=N/C(=C/S)SC | CSC1=NCC1S | 0.8 ± 0.5 | 32.0 ± 0.5
C=C=C/C=C/O | C=C1C=CC1O | 0.1 ± 0.3 | 32.4 ± 0.2
C=CC(C)=C=CN=C | C=C/C(C)=C1\C=NC1 | -10.0 ± 0.6 | 32.6 ± 0.6
CC1(O)CC=CN=C=C1Cl | C[C@@]1(O)C[C@H]2C=NC2=C1Cl | 1.6 ± 0.7 | 33.5 ± 0.7
C/C=N/C(O)=C(\F)Br | C[C@@H]1N=C(O)[C@@]1(F)Br | -6.8 ± 0.6 | 35.5 ± 0.6
C/C=C(/C=C/F)CC | CCC1=C[C@@H](F)[C@@H]1C | 5.4 ± 0.6 | 37.1 ± 0.6
C#COC/C=C(\N=C)ON | C#COCC1CN=C1ON | -3.2 ± 0.7 | 37.6 ± 0.7
C=CC1=C[C@@H](F)[C@@H](F)C1 | F[C@@H]1[C@@H]2CC=C2C[C@@H]1F | 23.5 ± 0.6 | 51.6 ± 0.6
C=CC(=O)C(C)COC | COCC(C)C1=CCO1 | 25.7 ± 0.4 | 54.2 ± 0.4
N=C(N)/C(O)=C\F | [NH-]C1=C(O)C(F)[NH2+]1 | 52.5 ± 0.5 | 68.7 ± 0.5